Substituent effects on [R]COC(C)=N, calculated (electronic energies, gas phase; products apart; closed-shell steps only; lowest routes found; ±2 kJ/mol)

R = bromo: CC(=N)OCBr → C[C]N.O=CBr

barrier, reaction energy (kJ/mol)
R = trifluoromethoxy, 345, 196
R = tert-butyl, 378, 236
R = propynyl, 354, 235
R = H, 382, 259
R = fluoro, 350, 189
R = bromo, 337, 215